Calculated reactions (gas phase, no zero-point energy; relative to separate molecules; closed-shell steps only; machine-learned potential)

Reactant: C/C=C1\SCC(C=O)C1=S
Product: C/C=C1\SCC=C1S.[C-]#[O+]
Barrier: 136 ± 3 kJ/mol

Reactant: C/C=C1\SCC(C=O)C1=S
Product: CC1OC=CCSC1=C=S
Barrier: 230 ± 3 kJ/mol

Reactant: C/C=C1\SCC(C=O)C1=S
Product: C/C=C1\SC[C@@H](C#[O+])[C@@H]1[S-]
Barrier: 262 ± 3 kJ/mol

Reactant: C/C=C1\SCC(C=O)C1=S
Product: C[C@@H]1O[C@H]2SC3=C1SC[C@H]32
Barrier: 267 ± 3 kJ/mol

Reactant: CNC1=CCC1
Product: C=CC(=C)NC
Barrier: 150 ± 2 kJ/mol

Reactant: CNC1=CCC1
Product: CN=C1CCC1
Barrier: 318 ± 2 kJ/mol

Reactant: CNC1=CCC1
Product: CCC=C=NC
Barrier: 385 ± 2 kJ/mol

Reactant: C[C@@H]1N=CC(O)=C(S)[C@@H]1S
Product: C[C@@H]1NC=C(O)[C@]2(S)S[C@H]12
Barrier: 152 ± 3 kJ/mol

Reactant: C[C@@H]1N=CC(O)=C(S)[C@@H]1S
Product: C/C=N/C=C(O)\C(S)=C\S
Barrier: 183 ± 3 kJ/mol

Reactant: C[C@@H]1N=CC(O)=C(S)[C@@H]1S
Product: CC1=NC=C(O)[C@H](S)[C@@H]1S
Barrier: 191 ± 3 kJ/mol

Reactant: C[C@@H]1N=CC(O)=C(S)[C@@H]1S
Product: CC1C=C(S)C(O)=CN1S
Barrier: 206 ± 3 kJ/mol

Reactant: C[C@@H]1N=CC(O)=C(S)[C@@H]1S
Product: C[C@@H]1N=CC(=[OH+])[C@@H](S)[C@@H]1[S-]
Barrier: 226 ± 3 kJ/mol

Reactant: C[C@@H]1N=CC(O)=C(S)[C@@H]1S
Product: C[C@@H]1N=C[C@@H](O)[C@]2(S)S[C@H]12
Barrier: 241 ± 3 kJ/mol

Reactant: C[C@@H]1N=CC(O)=C(S)[C@@H]1S
Product: C[C@@H]1NC=C(O)C(=S)[C@@H]1S
Barrier: 301 ± 3 kJ/mol

Reactant: C[C@@H]1N=CC(O)=C(S)[C@@H]1S
Product: CC/N=C\C(O)=C(\S)C=S
Barrier: 344 ± 3 kJ/mol

Reactant: C=C=C1OS1.CC#CNOC
Product: CON=C=C(C)C/C=C1\OS1
Barrier: 81 ± 4 kJ/mol

Reactant: C/N=C(/NN)N(O)CO
Product: CN/C(=N/N)N(O)CO
Barrier: 198 ± 3 kJ/mol

Reactant: C/N=C(/NN)N(O)CO
Product: C/N=C(/NN)NO.C=O
Barrier: 206 ± 3 kJ/mol

Reactant: C/N=C(/NN)N(O)CO
Product: C/N=C1/ON1CO.NN
Barrier: 238 ± 3 kJ/mol

Reactant: C/N=C(/NN)N(O)CO
Product: C=N/C(=N\CO)NN.O
Barrier: 246 ± 9 kJ/mol

Reactant: O=C=C1N=C=C(OC=O)C1O
Product: N#C[C@@]1(OC=O)C(=C=O)[C@H]1O
Barrier: 101 ± 9 kJ/mol